Easiest reactions found, calculated (electronic energies, gas phase; products apart; closed-shell steps only; from a machine-learned potential)

NCN/N=C/OCF
- C=N/N=C/OCF.N: activation energy 211 ± 2 kJ/mol, reaction energy 28 ± 2 kJ/mol
- C=N.N=NCOCF: activation energy 235 ± 2 kJ/mol, reaction energy 116 ± 2 kJ/mol


F[C@@]1(CCS)CC[C@@H]1Cl
- F.SCCC1=C(Cl)CC1: activation energy 270 ± 3 kJ/mol, reaction energy 78 ± 3 kJ/mol
- F.SCCC1=CCC1Cl: activation energy 272 ± 3 kJ/mol, reaction energy 82 ± 3 kJ/mol
- F.SC/C=C1\CCC1Cl: activation energy 274 ± 3 kJ/mol, reaction energy 75 ± 3 kJ/mol
- Cl.FC1(CCS)C=CC1: activation energy 286 ± 3 kJ/mol, reaction energy 107 ± 3 kJ/mol
- C=C(F)CCS.C=CCl: activation energy 317 ± 9 kJ/mol, reaction energy 109 ± 3 kJ/mol
- C=C[C@]1(F)CC[C@@H]1Cl.S: activation energy 323 ± 3 kJ/mol, reaction energy 95 ± 3 kJ/mol
- CC/C(Cl)=C(/F)CCS: activation energy 384 ± 9 kJ/mol, reaction energy 1 ± 3 kJ/mol